Computed reactions and their energies (gas phase, electronic energies; reactants and products apart; closed-shell steps only; machine-learned potential, ±0.6 kcal/mol)

Reactions of C=C1OCC(=O)C1(C)OC

| product | reaction energy (kcal/mol) |
|---|---|
| C=O.CC1=C(C)C(=O)CO1 | -5.5 |
| COCC1=C(C)C(=O)CO1 | -9.8 |
| C=C1OC=C(O)C1(C)OC | 8.3 |
| C#CC(C)(OC)C(=O)CO | 25.2 |
| C#COC/C(O)=C(/C)OC | 51.4 |


Reactions of CC(CN)C[SiH3]

| product | reaction energy (kcal/mol) |
|---|---|
| CC1CN[SiH2]C1.[H][H] | -0.6 |
| CC(C)CN[SiH3] | -12.7 |
| C=C(C)C[SiH3].N | 12.1 |
| CC(C)C[SiH2]N | -28.6 |
| C=N.CCC[SiH3] | 23.2 |


Reactions of C=CN=C=C(C)C(=O)O

| product | reaction energy (kcal/mol) |
|---|---|
| C/C(C(=O)O)=C1\CC=N1 | 2.9 |
| CC1=C(O)OCC2N=C12 | 35.2 |
| C#C.CC(C#N)C(=O)O | 17.8 |
| C=CN=C=CC.O=C=O | 0.1 |
| C=C(C(=O)O)C1=NC1C | 12.4 |
| C=C1N=C1C(C)=C(O)O | 29.8 |
| C=CO/C(O)=C(/C)C#N | 7.7 |
| C=C/N=C1\CC1=C(O)O | 44.5 |


Reactions of CC1CC(N=O)=C(Cl)N1N

| product | reaction energy (kcal/mol) |
|---|---|
| CC1C=C([N-]O)C(Cl)=[N+]1N | 25.2 |
| C[C@@H]1C[C@H](N=O)[C@@]2(Cl)NN12 | 16.2 |


Reactions of CP1C=NC1S.NC1CCS1

| product | reaction energy (kcal/mol) |
|---|---|
| C=N[C@@H](S)P(C)N[C@@H]1CCS1 | -27.3 |


Reactions of C=C=C(CF)N(C)C

| product | reaction energy (kcal/mol) |
|---|---|
| C=C(F)C(=C)N(C)C | -17.4 |
| C#CC(=C)N(C)C.F | 9.0 |
| CN(C)C1=C(CF)C1 | 14.7 |